Addition, calculated (gas phase, electronic energies; relative to separate molecules; closed-shell steps only)

reaction energy, barrier in kJ/mol
- C1=CCC=C1.SCC1CCC1 → SC[C@H]1CC[C@@H]1[C@H]1C=CCC1: -84 ± 3, 238 ± 3
- C=CCS.C=CO → C=COC(C)CS: -78 ± 2, 208 ± 2
- C=CN(C)C.CP(C)CS → CC(SCP(C)C)N(C)C: -87 ± 3, 94 ± 3
- C=COC.O=C(O)CCS → COCCSCCC(=O)O: -67 ± 3, 267 ± 9
- C=C(C)CS.CN → CNCC(C)CS: -66 ± 2, 216 ± 2
- CC(=O)CS.c1cc[nH]c1 → CC(O)(CS)c1cc[nH]c1: -60 ± 3, 275 ± 3
- C=C/C=C\OC.FC(F)CS → C=C[C@H](COC)[C@H](S)C(F)F: -69 ± 3, 248 ± 9
- [N-]=[N+]=N.[N-]=[N+]=NCc1ccc(N)cc1 → [N-]=[N+]=NCC1=CC=C(N)CC1N=[N+]=[N-]: 51 ± 4, 156 ± 4
- C=CC(=C)S.SC1=NCNC1 → C=CC(S)CN1CNCC1=S: -118 ± 3, 125 ± 3
- C=CC(=C)OC.NCS → CO/C(C)=C/CNCS: -58 ± 3, 161 ± 3
- CS(=O)(=O)CS.c1ccoc1 → CS(=O)(=CS)OC1CC=CO1: 162 ± 3, 274 ± 4
- C=COC.Fc1ccc(CS)cc1 → C=C(OC)C1C=C(CS)CC=C1F: 28 ± 4, 288 ± 4
- CCCS.c1ccoc1 → C[C@H](CS)[C@H]1C=CCO1: -15 ± 3, 283 ± 3
- SCS.c1cc[nH]c1 → SC(S)C1C=CCN1: 10 ± 2, 248 ± 2
- Cc1ccc(CS)cc1.c1c[nH]cn1 → C[C@@]1(c2ncc[nH]2)C=C[C@@H](CS)C=C1: 33 ± 4, 249 ± 4
- NCCS.c1c[nH]cn1 → NCCSC1C=NCN1: 29 ± 3, 186 ± 3
- O=C=C1OCP1.OCC(Br)P12=NC1O2 → O=C(OCC(Br)P12=NC1O2)C1OCP1: -188 ± 4, 137 ± 4
- C=CO.CC(C)CS → CC(C)CSC(C)O: -94 ± 2, 169 ± 3
- N#CC(=O)CP.OC1=CCNO1 → N=C(C(=O)CP)C1CNOC1=O: -166 ± 4, 49 ± 4
- C=CC=C.CS(=O)(=O)CS → C=C/C=C\S(C)(=O)(O)CS: 234 ± 3, 357 ± 3
- O=C(O)CCS.[SiH4] → OC(CCS)O[SiH3]: -95 ± 2, 171 ± 2
- C=COC.N#Cc1ccc(CS)cc1 → C=C(OC)[C@@]1(C#N)C=C[C@H](CS)C=C1: 59 ± 4, 282 ± 4
- C=CC(Cl)=C=O.FC1=CB1 → O=C/C(Cl)=C\CC1=C(F)B1: -125 ± 3, 159 ± 3
- C1=CCC=C1.OCCCS → OCCC(S)C1CC=CC1: -82 ± 3, 367 ± 3
- C=C(C)CS.CCO → CCOCC(C)CS: -58 ± 2, 245 ± 2